[1,2] hydrogen shift: 5 computed examples (gas phase, no zero-point energy; closed-shell steps only; machine-learned potential)

reaction energy in eV
N/C=C(/COC(=S)S)[PH]#[N+][O-]>>N/C=C(COC(=S)S)\P=[NH+]\[O-]  -0.46 ± 0.09
CC(C)N1C=CNC=C1>>CC(C)N1C=CN[C]C1  +1.32 ± 0.03
ClCN1C=CNC=C1>>ClCN1[C]CNC=C1  +1.50 ± 0.02
COC(=O)N1C=CNC=C1>>COC(=O)[N+]1=CCN=C[CH-]1  +1.16 ± 0.04
COc1ccc(N2C=CNC=C2)cc1>>COc1ccc([N+]2=CCN=C[CH-]2)cc1  +0.51 ± 0.04